Calculated reactions, lowest barriers found (gas phase, no zero-point energy; products apart; closed-shell steps only; machine-learned potential, ±0.012 eV)

# CC#CCCCO
1. C/C=C1\CCCO1; ΔE = -1.00 eV   barrier 2.68 eV
2. C=CCC#CC.O; ΔE = 0.55 eV   barrier 3.16 eV
3. C=O.CC#CCC; ΔE = 0.81 eV   barrier 4.07 eV